Easiest reactions found, calculated (electronic energies, gas phase; reactants and products apart; from a machine-learned potential)

Reactant: C#CCC=C=O.C=P
Product: C#C/C=C/C(=O)CP
Reaction energy: -35.8 ± 0.6 kcal/mol
Barrier: 24.5 ± 0.6 kcal/mol

Reactant: C#CCC=C=O.C=P
Product: C#CCC(C=O)P=C
Reaction energy: -28.8 ± 0.6 kcal/mol
Barrier: 25.5 ± 0.6 kcal/mol

Reactant: C#CCC=C=O.C=P
Product: C=PC(=C)CC=C=O
Reaction energy: -43.4 ± 0.6 kcal/mol
Barrier: 30.5 ± 0.6 kcal/mol

* * *

Reactant: C=P.O=C=CF
Product: O=C1CPC1F
Reaction energy: -49.4 ± 0.4 kcal/mol
Barrier: 7.6 ± 0.4 kcal/mol

Reactant: C=P.O=C=CF
Product: C=PC(F)C=O
Reaction energy: -38.8 ± 0.4 kcal/mol
Barrier: 15.1 ± 0.4 kcal/mol

Reactant: C=P.O=C=CF
Product: CPOC#CF
Reaction energy: -0.2 ± 0.4 kcal/mol
Barrier: 33.5 ± 0.4 kcal/mol

* * *

Reactant: C=P.O=C=CCO
Product: C=CC(=O)CPO
Reaction energy: -52.6 ± 0.5 kcal/mol
Barrier: 21.1 ± 0.6 kcal/mol

Reactant: C=P.O=C=CCO
Product: CPOCC=C=O
Reaction energy: -36.0 ± 0.5 kcal/mol
Barrier: 26.7 ± 0.5 kcal/mol

Reactant: C=P.O=C=CCO
Product: CPC(=O)/C=C/O
Reaction energy: -38.9 ± 0.5 kcal/mol
Barrier: 27.4 ± 0.5 kcal/mol

Reactant: C=P.O=C=CCO
Product: O=C(/C=C/O)CP
Reaction energy: -37.4 ± 0.5 kcal/mol
Barrier: 27.9 ± 0.5 kcal/mol

Reactant: C=P.O=C=CCO
Product: C=PC(C=O)CO
Reaction energy: -26.9 ± 0.5 kcal/mol
Barrier: 27.9 ± 0.5 kcal/mol

* * *

Reactant: CS(=O)(=O)C=C=O.P
Product: CS(=O)(O)=CC(=O)P
Reaction energy: 8.4 ± 0.6 kcal/mol
Barrier: 40.5 ± 0.6 kcal/mol

Reactant: CS(=O)(=O)C=C=O.P
Product: CS(=O)(=CC=O)OP
Reaction energy: 2.3 ± 0.6 kcal/mol
Barrier: 43.8 ± 0.6 kcal/mol

Reactant: CS(=O)(=O)C=C=O.P
Product: C[SH](=O)=CC(=O)OP
Reaction energy: 4.5 ± 0.6 kcal/mol
Barrier: 73.7 ± 0.6 kcal/mol

* * *

Reactant: C=C=O.P
Product: O=CCP
Reaction energy: -23.6 ± 0.3 kcal/mol
Barrier: 44.3 ± 0.3 kcal/mol

Reactant: C=C=O.P
Product: CC(=O)P
Reaction energy: -26.0 ± 0.3 kcal/mol
Barrier: 49.6 ± 0.3 kcal/mol

* * *

Reactant: N#CC=C=O.P
Product: N#CC(P)C=O
Reaction energy: -21.8 ± 0.5 kcal/mol
Barrier: 41.1 ± 0.5 kcal/mol

Reactant: N#CC=C=O.P
Product: N=C(P)C=C=O
Reaction energy: -9.7 ± 0.4 kcal/mol
Barrier: 49.8 ± 0.4 kcal/mol

Reactant: N#CC=C=O.P
Product: O=CC=C=NP
Reaction energy: -7.8 ± 0.5 kcal/mol
Barrier: 50.9 ± 0.5 kcal/mol

* * *

Reactant: CC(C)C=C=O.P
Product: CC(C)C(P)C=O
Reaction energy: -24.4 ± 0.5 kcal/mol
Barrier: 40.1 ± 0.5 kcal/mol

Reactant: CC(C)C=C=O.P
Product: CC(C)C#CO[PH4]
Reaction energy: 40.0 ± 0.6 kcal/mol
Barrier: 49.0 ± 0.5 kcal/mol

* * *

Reactant: CC#CC=C=O.P
Product: CC=C=CC(=O)P
Reaction energy: -26.9 ± 0.5 kcal/mol
Barrier: 38.2 ± 2.1 kcal/mol

* * *

Reactant: O=C=CCc1ccccc1.P
Product: O=CC(P)Cc1ccccc1
Reaction energy: -25.6 ± 0.8 kcal/mol
Barrier: 38.8 ± 0.8 kcal/mol

Reactant: O=C=CCc1ccccc1.P
Product: O=C(P)CCc1ccccc1
Reaction energy: -28.1 ± 0.8 kcal/mol
Barrier: 46.6 ± 0.8 kcal/mol

Reactant: O=C=CCc1ccccc1.P
Product: O=C=CCC1=CC(P)CC=C1
Reaction energy: 9.0 ± 0.8 kcal/mol
Barrier: 57.2 ± 2.1 kcal/mol

* * *

Reactant: CSC=C=O.P
Product: CSC(P)C=O
Reaction energy: -24.4 ± 0.5 kcal/mol
Barrier: 34.5 ± 0.5 kcal/mol

Reactant: CSC=C=O.P
Product: CS/C=C(\O)P
Reaction energy: -20.4 ± 0.5 kcal/mol
Barrier: 38.7 ± 0.4 kcal/mol

* * *

Reactant: O.O=C=CC=O.O=P(O)(O)O
Product: O.O=C(/C=C/O)OP(=O)(O)O
Reaction energy: -22.9 ± 0.8 kcal/mol
Barrier: -9.0 ± 0.8 kcal/mol

Reactant: O.O=C=CC=O.O=P(O)(O)O
Product: O=C/C=C(\O)OP(O)(O)(O)O
Reaction energy: -4.8 ± 0.8 kcal/mol
Barrier: 10.0 ± 0.8 kcal/mol

* * *

Reactant: O=C=CB(O)O.c1ccncc1
Product: O=C1[C@H]2C=C[C@H](N=C2)[C@@H]1B(O)O
Reaction energy: -2.1 ± 0.9 kcal/mol
Barrier: 43.6 ± 0.9 kcal/mol

Reactant: O=C=CB(O)O.c1ccncc1
Product: OB(O)C#COC1C=CC=NC1
Reaction energy: 47.5 ± 0.8 kcal/mol
Barrier: 65.6 ± 0.9 kcal/mol